Easiest reactions found, calculated (gas phase, electronic energies; products apart; closed-shell steps only; machine-learned potential, ±0.4 kcal/mol)

Reactant: COCCC(=O)OC(C)C
Product: C=CC.COCCC(=O)O
Barrier: 54.4 kcal/mol
Reaction energy: 19.1 kcal/mol

Reactant: COCCC(=O)OC(C)C
Product: C=CC(=O)OC(C)C.CO
Barrier: 61.1 kcal/mol
Reaction energy: 16.5 kcal/mol

Reactant: COCCC(=O)OC(C)C
Product: COC/C=C(/O)OC(C)C
Barrier: 73.7 kcal/mol
Reaction energy: 28.0 kcal/mol

Reactant: COCCC(=O)OC(C)C
Product: CCC.O=C1CCOCO1
Barrier: 81.6 kcal/mol
Reaction energy: 9.1 kcal/mol

Reactant: COCCC(=O)OC(C)C
Product: CC(C)O.O=C1CCOC1
Barrier: 83.4 kcal/mol
Reaction energy: 19.9 kcal/mol

Reactant: COCCC(=O)OC(C)C
Product: CC(C)O.[CH]OCCC=O
Barrier: 100.9 kcal/mol
Reaction energy: 87.8 kcal/mol

* * *

Reactant: C=CCCC(=O)OC(C)CCC
Product: C/C=C\CC.C=CCCC(=O)O
Barrier: 52.7 kcal/mol
Reaction energy: 18.2 kcal/mol

Reactant: C=CCCC(=O)OC(C)CCC
Product: C=CCCC.C=CCCC(=O)O
Barrier: 68.6 kcal/mol
Reaction energy: 19.2 kcal/mol

* * *

Reactant: C=C(ON)C(C)C(C)C
Product: C#CC(C)C(C)C.[NH3+][O-]
Barrier: 59.7 kcal/mol
Reaction energy: 56.5 kcal/mol

Reactant: C=C(ON)C(C)C(C)C
Product: C/C=C(/C)ON.C=CC
Barrier: 62.8 kcal/mol
Reaction energy: 25.1 kcal/mol